Computed activation energies (gas phase, no zero-point energy; closed-shell steps only; machine-learned potential)

C/C(=N/[CH2:3][F:4])[CH2:1][SiH2:2]O>>CC(N=[CH2:3])=[CH2:1].O[SiH2:2][F:4]
broken C1–Si2, C3–F4; formed Si2–F4
barrier 121 ± 3 kJ/mol

C/C(=N/[CH2:2][F:3])[CH2:1][SiH2]O>>C/C(N=[CH2:2])=[CH:1]/[SiH2]O.[FH:3]
broken C1–H4, C2–F3; formed F3–H4
barrier 181 ± 2 kJ/mol

O[SiH2]C/C([CH3:1])=[N:2]\CF>>O[SiH2]CC(=[CH2:1])[NH:2]CF
broken C1–H3; formed N2–H3
barrier 283 ± 2 kJ/mol

N[CH:1]([Br:2])[C:3](CCC(=O)O)=[S:4]>>N[C@@H:1]1[C@:3](CCC(=O)O)([Br:2])[S:4]1
broken C1–Br2; formed C1–S4, Br2–C3
barrier 106 ± 3 kJ/mol

NC(Br)C(=[S:1])[CH2:2]C[C:3](O)=[O:4]>>NC(Br)C1=[CH:2]C[C:3](O)([OH:4])[S:1]1
broken C2–H5; formed S1–C3, O4–H5
barrier 171 ± 3 kJ/mol

N[CH:1](Br)C(CC[C:3](O)=[O:4])=[S:2]>>N/[C:1](Br)=C1/CC[C:3](O)([OH:4])[S:2]1
broken C1–H5; formed S2–C3, O4–H5
barrier 188 ± 3 kJ/mol

NC(Br)[C:1](CCC(=[O:3])[OH:4])=[S:2]>>N[C@H](Br)[C@@:1]1([SH:2])CCC(=[O:4])[O:3]1
broken O4–H5; formed C1–O3, S2–H5
barrier 203 ± 3 kJ/mol

NC(Br)C(=S)C[CH2:1]C(O)=[O:2]>>NC(Br)C(=S)C[CH:1]=C(O)[OH:2]
broken C1–H3; formed O2–H3
barrier 314 ± 3 kJ/mol

CCOC[O:1][CH:2]1CC[NH:3]1>>C1C[N:3]=[CH:2]1.CCOC[OH:1]
broken O1–C2, N3–H4; formed O1–H4
barrier 228 ± 3 kJ/mol

CCOCO[CH:1]1[CH2:2][CH2:3][NH:4]1>>CCOCO[CH:1]=[NH:4].[CH2:2]=[CH2:3]
broken C1–C2, C3–N4
barrier 267 ± 3 kJ/mol

CCOCO[CH:1]1[CH2:2][CH2:3][NH:4]1>>CCOCO[CH:1]=[CH2:2].[CH2:3]=[NH:4]
broken C1–N4, C2–C3
barrier 275 ± 9 kJ/mol

CC1=C(S)C[C:2](O)=C/C1=N\[CH3:1]>>CC1=C(S)C[CH:2](O)C=C1N=[CH2:1]
broken C1–H3; formed C2–H3
barrier 380 ± 3 kJ/mol

CC1=[C:2](S)CC(O)=C/C1=N\[CH3:1]>>CC1=C(N=[CH2:1])C=C(O)C[CH:2]1S
broken C1–H3; formed C2–H3
barrier 401 ± 3 kJ/mol

CC(N)/C(=C\O)C([S:3][CH:2]=[CH2:1])=[CH2:4]>>CC(N)/C(=C\O)C(=[S:3])[CH3:4].[CH:1]#[CH:2]
broken C1–H5, C2–S3; formed C4–H5
barrier 275 ± 3 kJ/mol

CC(C)=C(F)C(=[NH:1])[OH:2]>>CC(C)=C(F)C([NH2:1])=[O:2]
broken O2–H3; formed N1–H3
barrier 137 ± 2 kJ/mol

C[C:1](C)=C(F)C(O)=[NH:2]>>C[C:1]1(C)C(F)=C(O)[NH:2]1
formed C1–N2
barrier 263 ± 2 kJ/mol

CC(=C(F)[C:2](=N)[OH:3])[CH3:1]>>CC(C(F)=[C:2]=N)=[CH2:1].[OH2:3]
broken C1–H4, C2–O3; formed O3–H4
barrier 319 ± 2 kJ/mol

CC(=C(F)C(O)=[NH:2])[CH3:1]>>CC(/C(F)=C(/O)[NH2:2])=[CH2:1]
broken C1–H3; formed N2–H3
barrier 365 ± 2 kJ/mol

C[N:1]1N2CSC[N:2]21>>C/[N:1]=[N+]1\CSC[N-:2]1
broken N1–N2
barrier 137 ± 2 kJ/mol

CN1[N:1]2CSC[N:2]12>>C[N+]1=[N:1]CSC[N-:2]1
broken N1–N2
barrier 145 ± 9 kJ/mol

N=[C:3]([C:2]1(C(CF)=[CH2:1])CCN1)[OH:4]>>FC/C([CH3:1])=[C:2]1/CCN1.N=[C:3]=[O:4]
broken C2–C3, O4–H5; formed C1–H5
barrier 168 ± 3 kJ/mol

C=C(CF)C1(C(=[NH:1])[OH:2])CCN1>>C=C(CF)C1(C([NH2:1])=[O:2])CCN1
broken O2–H3; formed N1–H3
barrier 176 ± 3 kJ/mol

C=C(CF)C1([C:1](=[NH:2])[OH:3])CCN1>>C=C(CF)C1([C:1]#[N:2])CCN1.[OH2:3]
broken C1–O3, N2–H4; formed O3–H4
barrier 296 ± 3 kJ/mol

C=C(CF)[C:1]1([C:2](=N)[OH:3])CCN1>>C=C(CF)[CH:1]1CCN1.N=[C:2]=[O:3]
broken C1–C2, O3–H4; formed C1–H4
barrier 372 ± 3 kJ/mol